Loss of formaldehyde: 6 computed examples (gas phase, electronic energies; products apart, ions in contact; closed-shell steps only; machine-learned potential, ±0.6 kcal/mol)

(reaction energy, barrier; kcal/mol)
COC[O+](C)CCl → C=O.C[O+](C)CCl: 7.1, 56.4
COC(=S)C=O → C=O.O=CC=S: 26.2, 78.5
C=C(F)/C(N)=N\CO → C=C(F)C(=N)N.C=O: 14.3, 44.4
COO/C(S)=C(\F)OC → C=O.COC(F)C(=O)S: -66.4, 4.5
C/C(C#N)=C/C(C)CO → C=O.CC/C=C(/C)C#N: 19.7, 93.3
C[C@H]1N=CC[C@]1(C)CO → C=O.C[C@H]1N=CC[C@H]1C: 20.6, 94.3